Calculated relative energies of isomers, kcal/mol (gas phase, no zero-point energy; best shapes found; ±0.6 kcal/mol)

C=CC(C)C/C=N/O  0
CC1=CCONCC1  3
C=CC(C)CCN=O  16
C[C@@H]1C[C@H]1CCN=O  21

O=C1C[C@@H]2CC[C@@]1(Br)C2  0
CC1CC=C(Br)C(=O)C1  6
CC1C=CC(Br)=C(O)C1  13
C=C(C)C/C=C(/Br)C=O  34
C=CC/C=C(/Br)C(=C)O  43

N[C@@H]1SNO[C@]12CCCO2  0
N[C@@H]1N(S)O[C@]12CCCO2  15
N=CC1(ONS)CCCO1  18
N/C=C(\CCC=O)ONS  24
N=CC1(O[NH2+][S-])CCCO1  29

C=C1SC(OC)C1=O  0
C#CC(=O)C(S)OC  25
C#C/C(O)=C(/S)OC  29
C#C[C@@]1(O)S[C@H]1OC  31
COC1C([O-])=C2C[S+]21  53
C#C/C([O-])=C/[SH+]OC  54

CCC(=O)C(O)C(C)C  0
CC[C@@H](O)C[C@@H](C)C=O  8
CCCC(O)(C=O)CC  9
CC[C@@]1(O)C[C@@H](C)[C@H]1O  20

C/C=N/OCC(C)C#N  0
C=CNOCC(C)C#N  15
CC1=C=NC(C)NOC1  42